Computed reactant, transition state and product (gas phase, electronic energies; ±3 kJ/mol)

CC(=N\C1CO1)/C(F)=C(/C)O → CC(=O)/C(F)=C(/C)NC1CO1 ([1,5] hydrogen shift)

Start (Å)
C 1.840 0.074 1.166
C 0.522 0.130 0.450
N -0.310 -0.858 0.357
C 0.039 -2.092 0.975
C -0.021 -3.326 0.206
O 1.241 -2.730 0.559
C 0.155 1.365 -0.206
F 1.046 2.384 -0.090
C -0.974 1.573 -0.925
C -1.306 2.858 -1.595
O -1.885 0.612 -1.085
H 1.802 -0.634 1.989
H 2.119 1.057 1.531
H 2.609 -0.270 0.475
H -0.140 -2.127 2.046
H -0.272 -3.257 -0.844
H -0.233 -4.265 0.698
H -1.407 2.691 -2.667
H -0.540 3.605 -1.416
H -2.263 3.221 -1.226
H -1.545 -0.183 -0.593

Saddle point (Å), 15 kJ/mol above the start
C 1.864 0.097 1.210
C 0.575 0.205 0.460
N -0.266 -0.798 0.321
C -0.006 -2.058 0.916
C -0.138 -3.268 0.116
O 1.155 -2.758 0.482
C 0.211 1.408 -0.176
F 1.063 2.463 -0.073
C -0.953 1.534 -0.909
C -1.336 2.800 -1.600
O -1.754 0.523 -1.016
H 1.775 -0.605 2.037
H 2.171 1.069 1.579
H 2.637 -0.283 0.542
H -0.173 -2.109 1.987
H -0.384 -3.159 -0.931
H -0.410 -4.202 0.589
H -1.445 2.602 -2.665
H -0.599 3.581 -1.448
H -2.303 3.129 -1.225
H -1.208 -0.344 -0.392

Product (Å), -26 kJ/mol from the start
C 1.358 0.256 1.717
C 0.346 0.258 0.618
N -0.257 -0.925 0.295
C 0.266 -2.167 0.697
C 0.005 -3.349 -0.106
O 1.308 -2.753 -0.097
C 0.007 1.399 -0.038
F 0.593 2.568 0.346
C -0.916 1.505 -1.147
C -1.100 2.865 -1.761
O -1.518 0.519 -1.573
H 0.906 -0.093 2.645
H 1.749 1.254 1.874
H 2.181 -0.415 1.470
H 0.435 -2.271 1.761
H -0.543 -3.230 -1.033
H -0.064 -4.320 0.365
H -1.796 2.783 -2.590
H -0.144 3.257 -2.105
H -1.481 3.563 -1.017
H -0.857 -0.876 -0.522

Bond lengths, start to saddle to product (Å; atoms in order): O11–H21 0.99, 1.20, 1.87; N3–H21 1.70, 1.26, 1.02


CCC(CO)/C(Br)=C/S → C=O.CC/C=C(/Br)CS (loss of formaldehyde)

Start (Å)
C 1.443 -1.786 -0.141
C 0.776 -0.797 0.803
C 0.635 0.607 0.215
C 0.133 1.603 1.267
O -1.150 1.269 1.762
C -0.270 0.669 -0.986
Br 0.046 2.129 -2.155
C -1.302 -0.140 -1.239
S -2.392 0.044 -2.595
H 0.862 -1.930 -1.050
H 2.431 -1.430 -0.435
H 1.567 -2.757 0.336
H -0.201 -1.161 1.126
H 1.369 -0.704 1.714
H 1.625 0.948 -0.101
H 0.800 1.584 2.128
H 0.140 2.614 0.851
H -1.766 1.319 1.025
H -1.483 -0.975 -0.578
H -3.125 -1.035 -2.305

Saddle point (Å), 203 kJ/mol above the start
C 1.613 -1.830 -0.117
C 0.966 -0.766 0.764
C 0.802 0.555 0.042
C -0.256 1.597 1.305
O -1.461 1.155 1.355
C -0.107 0.672 -1.007
Br 0.071 2.164 -2.140
C -1.362 0.007 -0.939
S -2.569 0.286 -2.232
H 0.995 -2.047 -0.988
H 2.586 -1.496 -0.476
H 1.758 -2.756 0.438
H -0.001 -1.106 1.135
H 1.588 -0.593 1.643
H 1.705 1.149 -0.049
H 0.410 1.312 2.123
H -0.083 2.598 0.897
H -1.685 0.559 0.141
H -1.275 -1.039 -0.658
H -3.555 -0.353 -1.593

Product (Å), +81 kJ/mol from the start
C 1.614 -2.064 -0.669
C 0.994 -1.039 0.280
C 0.943 0.317 -0.356
C -0.298 1.846 2.249
O -1.236 1.143 2.535
C -0.170 0.943 -0.742
Br -0.022 2.623 -1.623
C -1.570 0.446 -0.595
S -2.013 -0.459 -2.118
H 1.001 -2.172 -1.564
H 2.612 -1.757 -0.976
H 1.693 -3.038 -0.187
H 0.001 -1.367 0.579
H 1.596 -0.978 1.190
H 1.895 0.795 -0.556
H 0.726 1.598 2.569
H -0.419 2.765 1.656
H -2.253 1.280 -0.459
H -1.644 -0.213 0.264
H -3.314 -0.599 -1.837

Bond lengths, start to saddle to product (Å; atoms in order): C3–C4 1.53, 1.95, 3.26; O5–H18 0.96, 1.37, 3.17; C8–H18 2.73, 1.25, 1.09